Isomers, calculated energies in kcal/mol (electronic energies, gas phase; best shapes found; machine-learned potential, ±0.7 kcal/mol)

| isomer | energy |
|---|---|
| C=C(NC)C1=N[SiH2]NC1 | 0 |
| C/N=C(/C)C1=N[SiH2]NC1 | 4 |
| CN/C(C)=C1/C=[NH+][SiH2][N-]1 | 12 |
| C=N[SiH2]/N=C/C(=C)NC | 21 |
| C=C([N-]C)C1=[NH+][SiH2]NC1 | 32 |

| isomer | energy |
|---|---|
| O=C(O)[SiH]1CCCO1 | 0 |
| C=CC[SiH](O)C(=O)O | 2 |
| O=C(O)CCC[O+]=[SiH-] | 33 |
| OC(O)=[Si]1CCCO1 | 46 |

| isomer | energy |
|---|---|
| CB(C)OC(C)OC(C)=O | 0 |
| CB(C)OCCOC(C)=O | 8 |
| C[BH-](C)[O+]1CC1OC(C)=O | 75 |

| isomer | energy |
|---|---|
| CS/C(N)=C(/F)CC=O | 0 |
| CSC1(N)OCC=C1F | 2 |
| CSC(=N)/C(F)=C\CO | 7 |

| isomer | energy |
|---|---|
| CC1(C(=O)Br)C(=O)C(=O)N1O | 0 |
| CC1=C(OBr)C(=O)N(O)C1=O | 16 |
| CC1=C(OBr)C(=O)O/C1=N/O | 21 |
| CC1(C(=C=O)OBr)C(=O)N1O | 82 |

| isomer | energy |
|---|---|
| CC[C@]1(C)O[C@@H](C)C1=O | 0 |
| C=COC(C)(C=O)CC | 10 |
| CC/C(C)=C/OCC=O | 13 |

| isomer | energy |
|---|---|
| O=C(/C=C\O)CO | 0 |
| O=C(/C=C/O)CO | 8 |
| O=C/C=C(/O)CO | 9 |
| O/C=C/C1(O)CO1 | 32 |
| OC=C=C(O)CO | 40 |

| isomer | energy |
|---|---|
| CCCC(=C=O)[SiH](O)C#N | 0 |
| CCC(=C=O)[SiH](C#N)OC | 13 |
| C/C=C(/C=O)[SiH](C#N)OC | 17 |
| CO[SiH](C#N)C1(C=O)CC1 | 24 |
| CCC(=C=O)[Si](=C=N)OC | 68 |

| isomer | energy |
|---|---|
| C=CC[SiH2]Cl | 0 |
| ClC1CC[SiH2]1 | 34 |
| ClCC1C[SiH2]1 | 46 |

| isomer | energy |
|---|---|
| CC(C)(C=O)C(=O)NC=S | 0 |
| CC1(C)C(=O)N=CSC1O | 5 |
| CC1(C)C(=O)N(C=S)C1O | 5 |
| CC(C)(C=O)/C(O)=N\C=S | 19 |
| C[C@]1(C=O)C[C@@]1(O)NC=S | 25 |